Calculated reactions (gas phase, no zero-point energy; relative to separate molecules; closed-shell steps only; machine-learned potential)

Reactions of CP(F)N1CN1.O=C1N(CCO)N2CP12
→ C=NP(C)F.N=P12CN1N(CCO)C2=O: barrier 96 ± 4 kJ/mol

Reactions of CCCC1(O)CO1
→ CCCC(=O)CO: barrier 149 ± 1 kJ/mol
→ CCCC(O)C=O: barrier 190 ± 1 kJ/mol
→ CC/C=C(\O)CO: barrier 225 ± 1 kJ/mol
→ CCCC(=O)OC: barrier 256 ± 1 kJ/mol

Reactions of CN1[C@@H](F)[C@@]1(C)P(N)N
→ C/N=C/C(C)(F)P(N)N: barrier 209 ± 3 kJ/mol
→ C=N[C@@H](F)[C@@H](C)P(N)N: barrier 269 ± 9 kJ/mol
→ C=NC(C)(CF)P(N)N: barrier 272 ± 3 kJ/mol
→ C/N=C(/F)C(C)P(N)N: barrier 277 ± 9 kJ/mol
→ C[C@H]1[C@H](F)N1C.N=PN: barrier 328 ± 3 kJ/mol
→ CC1(P(N)N)C=N1.CF: barrier 415 ± 3 kJ/mol  (loss of fluoromethane)

Reactions of C#COC(F)C(C)(C)N
→ CC(C)(N)C(F)C=C=O: barrier 273 ± 3 kJ/mol  ([1,3] shift of a group)
→ C#COC(F)C(=C)C.N: barrier 306 ± 3 kJ/mol  (loss of ammonia)
→ C[C@@]1(N)CC[C]O[C@@H]1F: barrier 306 ± 3 kJ/mol
→ C=C1NC(C)(C)C(F)O1: barrier 313 ± 3 kJ/mol
→ C#CF.CC(C)(N)C=O: barrier 337 ± 3 kJ/mol

Reactions of C=C/C(OCC)=C(/C)O
→ C/C=C(/OCC)C(C)=O: barrier 108 ± 2 kJ/mol  ([1,5] hydrogen shift)
→ C=C.C=CC(=O)C(C)O: barrier 206 ± 2 kJ/mol  (loss of ethylene)

Reactions of C=C1CC(O)=C(O)CO1
→ C=C(O)C1(O)CC(=O)C1: barrier 158 ± 2 kJ/mol  ([3,3] sigmatropic shift)
→ C[C@@]12CC(=O)[C@]1(O)CO2: barrier 214 ± 2 kJ/mol
→ C[C@@]12C[C@]1(O)C(=O)CO2: barrier 268 ± 2 kJ/mol
→ C#CC/C(O)=C(/O)CO: barrier 328 ± 2 kJ/mol